Substituent effects on [R]NC(=S)NOC(C)=O ([1,3] hydrogen shift), computed (electronic energies, gas phase; closed-shell steps only; lowest routes found; ±0.6 kcal/mol)

R = hydroxy: CC(=O)ONC(=S)NO → CC(=O)ON/C(S)=N\O

barrier, reaction energy (kcal/mol)
amino: 46.8, 13.7
difluoromethyl: 40.0, 12.7
hydroxy: 34.7, 4.2
bromo: 29.1, 3.4
cyclobutyl: 41.5, 16.1
H: 45.0, 13.4